CC(C)CCl with 6 partners: lowest computed barriers found (gas phase, no zero-point energy; relative to separate molecules; products apart, ions in contact; closed-shell steps only)

- dimethylborane → CB(C)CC(C)CCl.[H][H] (barrier 130 ± 2 kJ/mol, reaction energy 16 ± 2 kJ/mol)
- phosphine → CC(C)C[PH3]Cl (barrier 183 ± 2 kJ/mol, reaction energy -5 ± 2 kJ/mol)
- hydrazine → CC(C)C[NH2+]N.[Cl-] (barrier 225 ± 2 kJ/mol, reaction energy -51 ± 2 kJ/mol)
- hydroxylamine → CC(C)CNO.Cl (barrier 226 ± 2 kJ/mol, reaction energy -6 ± 2 kJ/mol)
- isoprene → C=C(C)[C@H](C)[C@@H](Cl)C(C)C (barrier 228 ± 9 kJ/mol, reaction energy -83 ± 3 kJ/mol)
- hydrogen bromide → CC(C)CBr.Cl (barrier 231 ± 2 kJ/mol, reaction energy -9 ± 2 kJ/mol)